Computed activation energies (gas phase, no zero-point energy; relative to separate molecules; closed-shell steps only)

Start: C[C@@](O)(F)N1N[C@@H]1S
* CC(=O)N1NC1S.F, barrier 33 ± 1 kcal/mol  (loss of hydrogen fluoride)
* CC(O)(F)NNC=S, barrier 40 ± 1 kcal/mol
* CC(O)(F)N(N)C=S, barrier 40 ± 1 kcal/mol
* CC(O)(F)N(S)C=N, barrier 54 ± 2 kcal/mol
* C=C(O)N1NC1S.F, barrier 58 ± 1 kcal/mol  (loss of hydrogen fluoride)

Start: C[C@@H]1[C@H](O)CO[C@@H]1O
* C[C@@H](C=O)[C@H](O)CO, barrier 42 ± 1 kcal/mol
* C[C@@H]1C=CO[C@@H]1O.O, barrier 78 ± 1 kcal/mol  (loss of water)
* C/C(=C/O)C(O)CO, barrier 87 ± 1 kcal/mol
* C[C@@H](O)[C@@H](C)C(=O)O, barrier 88 ± 2 kcal/mol
* CO[C@H](O)[C@H](C)C=O, barrier 93 ± 1 kcal/mol
* C[C@@H]1C[C@H](O)O[C@@H]1O, barrier 102 ± 1 kcal/mol

Start: CNC1COCC=C=N1
* C/N=C/COCCC#N, barrier 10 ± 1 kcal/mol
* C1=CN=CCOC1.C=N, barrier 46 ± 1 kcal/mol

Start: CC(CF)CS.O/C(F)=C\S
* C[C@@H](CF)CS[C@@](O)(F)CS, barrier 44 ± 1 kcal/mol  (addition)
* C[C@@](CF)(CS)[C@@](O)(F)CS, barrier 83 ± 1 kcal/mol  (addition)

Start: S=C1CSC[C@@H]1[C@H](Br)CCl
* C=C(S)[C@H](C=S)[C@H](Br)CCl, barrier 64 ± 2 kcal/mol

Start: C=C1CC1=S.C=CP(C)NC
* CNP(C)C1CCC2=C(C2)S1, barrier 15 ± 1 kcal/mol  ([4+2] cycloaddition)
* CNP(C)C(C)CC1=CC1=S, barrier 30 ± 1 kcal/mol  (addition)
* CNP(C)/C=C/SC1=C(C)C1, barrier 39 ± 1 kcal/mol  (addition)
* C=CP(=C)=[NH+]C.CC1=C([S-])C1, barrier 46 ± 2 kcal/mol  (hydrogen transfer between molecules)
* C=CP(CCC1=C(S)C1)NC, barrier 52 ± 1 kcal/mol  (addition)

Start: C1CC2CC2=N1.CP(C)C=O
* CP(C)C(O)N1CCC2=C1C2, barrier 48 ± 1 kcal/mol  (addition)
* CP(C)CO[C@@]12C[C@H]1CC=N2, barrier 58 ± 1 kcal/mol  (addition)

Start: CC1C2=NCOC=C2P1C
* C=NC1=C(C=O)P(C)C1C, barrier 16 ± 1 kcal/mol  (ring opening)
* CC1C2=C(COC=N2)P1C, barrier 48 ± 1 kcal/mol  ([1,5] hydrogen shift)
* C=PC1=COCN/C1=C\C, barrier 61 ± 1 kcal/mol

Start: C=CSN(C)OCCO
* C=NOCCO.CC=S, barrier 37 ± 1 kcal/mol
* C=CSN=C.OCCO, barrier 45 ± 2 kcal/mol
* C=CON(C)SC=C.O, barrier 77 ± 1 kcal/mol  (loss of water)

Start: CC(C)(N)C1(Br)NO1
* CC(C)(N)C(=O)NBr, barrier 26 ± 2 kcal/mol
* CC1(C)[NH2+]NC1=O.[Br-], barrier 28 ± 1 kcal/mol  (loss of bromide)

Start: CC(C)=NC(C)=C(C)C
* CC1=NC(C)(C)C1(C)C, barrier 42 ± 1 kcal/mol  (ring closure (ring of 4))
* C=C(C)/N=C(/C)C(C)C, barrier 44 ± 1 kcal/mol  ([1,5] hydrogen shift)
* C=C(C)NC(C)=C(C)C, barrier 65 ± 1 kcal/mol  ([1,3] hydrogen shift)
* C.C=C(C)N=C=C(C)C, barrier 87 ± 1 kcal/mol  (loss of methane)
* CC1=CC(C)(C)N=C1C.[H][H], barrier 95 ± 2 kcal/mol  (loss of hydrogen)

Start: CP1=[O+]OC=1[S-].OC/C=C/NO
* CP1OO[C@@]1(S)[C@H](/C=C\O)NO, barrier 32 ± 1 kcal/mol  (addition)